Calculated relative energies of isomers, kJ/mol (gas phase, electronic energies; best shapes found; ±1.4 kJ/mol)

| isomer | energy |
|---|---|
| CCNCC1=C(C)NO1 | 0 |
| C=CC1(ON)CN1CC | 25 |
| C=C=C(CNCC)ON | 44 |

| isomer | energy |
|---|---|
| C=C(C)C(O)C(=C)[O-] | 0 |
| C=C(C)/C(O)=C(/C)[O-] | 12 |
| C=C(C)C([O-])C(C)=O | 38 |
| C=C([CH2-])C(O)C(C)=O | 101 |
| [CH-]=C(C)C(O)C(C)=O | 118 |
| CC(=O)C1OC[C-]1C | 219 |